Calculated relative energies of isomers, kcal/mol (gas phase, electronic energies; best shapes found; from a machine-learned potential, ±0.6 kcal/mol)

isomer,energy
FCC1=CC=CCC=C1,0.0
FCC1C=CC=CC=C1,0.0
FC[C@H]1[C@@H]2C=CC=C[C@@H]21,4.9
F[C@@H]1[C@H]2C=CC=CC[C@@H]12,14.1
F[C@@H]1[C@H]2C=CCC=C[C@@H]12,17.5
FC[C@@H]1C=C[C@@H]2C=C[C@H]21,58.8

---

isomer,energy
C#CC1(F)CCN=NC1=N,0.0
C#CC(F)(C#N)CCN=N,3.0
C#CC1(F)CCN2N=C1N2,71.6

---

isomer,energy
CN(C)NC(=S)NCF,0.0
CN(C)/N=C(/S)NCF,12.6
CN(C)N/C(S)=N\CF,16.1
CN(C)[NH2+]/C([S-])=N/CF,30.0
CN(C)/N=C(\[S-])[NH2+]CF,32.6

---

isomer,energy
O=C1C[C@@H]2C=CC=CC[C@@H]2O1,0.0
O=C(O)CC1=CC=CCC=C1,2.1
O=C(O)CC1C=CC=CC=C1,2.4
OC1=C[C@@H]2C=CC=CC[C@@H]2O1,24.4
O[C@@]12C[C@H]3C=C[C@@H]1C=C[C@H]3O2,30.1
O[C@@]12C[C@@H]3C=C[C@@H](C=C[C@@H]31)O2,31.5
OC1=C[C@@H]2C=CC[C@@H](C=C2)O1,32.4

---

isomer,energy
Nc1ncns1,0.0
N#CNC(N)=S,8.4
N#CSC(=N)N,16.6
N=C1N=C(N)S1,22.1
N#CNC(=N)S,23.9
N#C/N=C(/[NH3+])[S-],33.0

---

isomer,energy
c1nsc(NC2CO2)n1,0.0
N#CNC(=S)/N=C/CO,1.8
N#CNC(=S)/N=C\CO,4.6
N#CNC(=S)NC1CO1,9.4
N#C/N=C(/S)NC1CO1,18.2
N#CN/C(S)=N\C1CO1,20.5
N#C/N=C(\[S-])[NH2+]C1CO1,32.7